Ring opening, calculated (gas phase, electronic energies; machine-learned potential)

barrier in kcal/mol
NC12CSC=C(C1)O2>>[NH2+]=C1CSC=C([O-])C1  14 ± 1
CC1(C=O)C=C(CC=O)C1>>C=C(/C=C(/C)C=O)CC=O  26 ± 1
CSCC1=CCC1SC>>C=C/C(=C/SC)CSC  31 ± 1
S[C@@]12CC[C@@H]1SS2>>[S-]SC1CCC1=[SH+]  34 ± 2
S=CC(Cl)(Cl)C1=NOC1>>C=C(N=O)C(Cl)(Cl)C=S  37 ± 1
CC1=NCC1(N)F>>C=N/C(C)=C(\N)F  41 ± 1